Computed reactions and barriers (gas phase, no zero-point energy; reactants and products apart; closed-shell steps only)

C[N:1]1C[C@@H]2[NH:2][CH2:3][C@@:4]21C → C[NH+:1]1CC([N:2]=[CH2:3])[C-:4]1C (rearrangement): broken N2-H5, C3-C4; formed N1-H5; Ea = 79.2 ± 0.6 kcal/mol; energy change 42.9 ± 0.6 kcal/mol

C[N:1]=[C:2]=C(Cl)Cl.OCC([NH2:3])=[S:4] → C[NH:1][C:2](=C(Cl)Cl)[S:4]C(CO)=[NH:3] (addition): broken N3-H5; formed N1-H5, C2-S4; Ea = 8.2 ± 0.8 kcal/mol; energy change -23.8 ± 0.8 kcal/mol

CN=[C:1]=[C:2](Cl)Cl.OCC([NH2:3])=[S:4] → C/N=[C:1](/[CH:2](Cl)Cl)[S:4]C(CO)=[NH:3] (addition): broken N3-H5; formed C1-S4, C2-H5; Ea = 13.7 ± 0.8 kcal/mol; energy change -25.7 ± 0.8 kcal/mol

F[C@@H]1[C@H]2[N:2]=C[C@@H:1]1[C@@H:3]2Br → F[C@@H]1[C@H]2[N:2](C=[CH:1]1)[C@@H:3]2Br ([1,3] shift of a group): broken C1-C3; formed N2-C3; Ea = 41.4 ± 2.1 kcal/mol; energy change -1.9 ± 0.6 kcal/mol

F[C@H]1[C@@H]2[CH:1]=N[C@H:2]1[C@H:3]2Br → F[C@H]1[C@@H]2[C@H:1](N=[CH:2]1)[C@H:3]2Br ([1,3] shift of a group): broken C2-C3; formed C1-C3; Ea = 42.4 ± 2.1 kcal/mol; energy change -9.2 ± 0.6 kcal/mol

[SiH3]N1C=CS[N:2]([CH2:3][OH:4])C1=[O:1] → [CH2:3]=[O:4].[SiH3]N1C=CS[N:2]=C1[OH:1] (loss of formaldehyde): broken N2-C3, O4-H5; formed O1-H5; Ea = 31.4 ± 0.7 kcal/mol; energy change 33.4 ± 0.7 kcal/mol

O=C1N([SiH3])[CH:1]=C[S:2][N:3]1[CH2:4]O → O=C(N([SiH3])[CH2:1]C=[S:2])/[N:3]=[CH:4]/O (rearrangement): broken S2-N3, C4-H5; formed C1-H5; Ea = 57.2 ± 0.7 kcal/mol; energy change -1.8 ± 0.7 kcal/mol

O=C1N([SiH3])C=CS[N:1]1[CH2:2][OH:3] → O=C1N([SiH3])C=CS[NH:1]1.[CH2:2]=[O:3] (loss of formaldehyde): broken N1-C2, O3-H4; formed N1-H4; Ea = 57.4 ± 0.7 kcal/mol; energy change 24.3 ± 0.7 kcal/mol

O=C1N([SiH3])[CH:1]=C[S:2][N:3]1[CH2:4]O → O=C(N([SiH3])[CH2:1]C=[S:2])/[N:3]=[CH:4]\O (rearrangement): broken S2-N3, C4-H5; formed C1-H5; Ea = 66.2 ± 0.7 kcal/mol; energy change -6.4 ± 0.7 kcal/mol

CCOC[O:1][C:2](C)(CC)[SH:3] → CCOC[OH:1].CC[C:2](C)=[S:3] (fragmentation): broken O1-C2, S3-H4; formed O1-H4; Ea = 45.0 ± 0.7 kcal/mol; energy change 12.6 ± 0.7 kcal/mol

CCOC[O:1][C:2](C)(S)[CH2:3]C → C/[C:2](S)=[CH:3]/C.CCOC[OH:1] (fragmentation): broken O1-C2, C3-H4; formed O1-H4; Ea = 66.3 ± 0.7 kcal/mol; energy change 14.8 ± 0.7 kcal/mol

CCOCO[C:1](C)([SH:2])[CH2:3]C → CCOCO[C:1](C)=[S:2].C[CH3:3] (loss of ethane): broken C1-C3, S2-H4; formed C3-H4; Ea = 86.1 ± 0.7 kcal/mol; energy change 11.3 ± 0.7 kcal/mol

C#C[C:1]1([Br:2])NCC1=[CH2:3] → C#C[C:1]1=C([CH2:3][Br:2])CN1 ([1,3] shift of a group): broken C1-Br2; formed Br2-C3; Ea = 24.7 ± 0.6 kcal/mol; energy change -3.3 ± 0.6 kcal/mol

C=C1C[NH:2]C1(Br)C#[CH:1] → C=C1C[NH+:2]2C1(Br)[C-]=[CH:1]2 (ring closure (ring of 4)): formed C1-N2; Ea = 57.4 ± 0.6 kcal/mol; energy change 51.6 ± 0.6 kcal/mol

C#C[C:1]1([Br:2])[NH:3][CH2:4][C:5]1=C → C#C[C:1]([N:3]=[CH2:4])=[C:5]=C.[BrH:2] (loss of hydrogen bromide): broken C1-Br2, N3-H6, C4-C5; formed Br2-H6; Ea = 61.4 ± 0.6 kcal/mol; energy change 22.3 ± 0.6 kcal/mol

Br[C:2]1(C#[CH:1])NC[C:3]1=[CH2:4] → Br[C:2](=C=[CH2:1])NC[C:3]#[CH:4] (rearrangement): broken C2-C3, C4-H5; formed C1-H5; Ea = 62.9 ± 0.6 kcal/mol; energy change 9.7 ± 0.6 kcal/mol

C#[C:1][C:2]1(Br)C(=C)C[NH:3]1 → C#[CH:1].C=C1C[N:3]=[C:2]1Br (loss of acetylene): broken C1-C2, N3-H4; formed C1-H4; Ea = 78.8 ± 0.6 kcal/mol; energy change 19.6 ± 0.6 kcal/mol

C=C1C[NH:3]C1(Br)[C:2]#[CH:1] → C=C1C[N:3]2C1(Br)[C:2]2=[CH2:1] (rearrangement): broken N3-H4; formed C1-H4, C2-N3; Ea = 85.7 ± 0.6 kcal/mol; energy change 5.5 ± 0.6 kcal/mol